Computed reactions and their energies (gas phase, no zero-point energy; products in contact; closed-shell steps only)

Reactant: N#C[CH-]S
Product: N#CC[S-]
Reaction energy: -0.91 ± 0.01 eV

Reactant: N#C[CH-]S
Product: N=C=C[S-]
Reaction energy: 0.35 ± 0.01 eV

Reactant: N#C[CH-]S
Product: SC1[C-]=N1
Reaction energy: 1.87 ± 0.01 eV

Reactant: N#C[CH-]S
Product: C#C[N-]S
Reaction energy: 1.81 ± 0.01 eV

Reactant: CS(=O)[CH-]C#N
Product: [CH2-][S+](O)[CH-]C#N
Reaction energy: 1.36 ± 0.02 eV

Reactant: CS(=O)[CH-]C#N
Product: C=S([O-])CC#N
Reaction energy: 0.78 ± 0.02 eV

Reactant: CS(=O)[CH-]C#N
Product: CC(C#N)S[O-]
Reaction energy: -0.42 ± 0.02 eV

Reactant: CS(=O)[CH-]C#N
Product: CS(=O)C1[C-]=N1
Reaction energy: 2.08 ± 0.02 eV

Reactant: CS(=O)[CH-]C#N
Product: C[S+]1[CH-]O1.[C-]#N
Reaction energy: 3.21 ± 0.02 eV

Reactant: N#C[CH-]c1ccc(C#N)cc1
Product: N#Cc1ccc(C2[C-]=N2)cc1
Reaction energy: 2.19 ± 0.03 eV

Reactant: N#C[CH-]c1ccc(C#N)cc1
Product: N#CCc1[c-]cc(C#N)cc1
Reaction energy: 1.66 ± 0.03 eV

Reactant: [CH2-]C#N
Product: [C-]1=NC1
Reaction energy: 1.96 ± 0.02 eV

Reactant: [CH2-]C#N
Product: C#C[NH-]
Reaction energy: 1.24 ± 0.01 eV

Reactant: N#C[CH-][SiH3]
Product: N#CC[SiH2-]
Reaction energy: 0.19 ± 0.01 eV

Reactant: N#C[CH-][SiH3]
Product: C#C[N-][SiH3]
Reaction energy: 0.88 ± 0.01 eV

Reactant: N#C[CH-][SiH3]
Product: N=[C-]C=[SiH2]
Reaction energy: 1.49 ± 0.01 eV

Reactant: N#C[CH-][SiH3]
Product: [SiH3]C1[C-]=N1
Reaction energy: 2.31 ± 0.01 eV

Reactant: N#C[CH-][SiH3]
Product: [NH-]C#C[SiH3]
Reaction energy: 1.04 ± 0.01 eV

Reactant: N#C[CH-]C1CCC1
Product: [CH2-]CC/C=C\C#N
Reaction energy: 1.06 ± 0.02 eV

Reactant: N#C[CH-]C1CCC1
Product: N#CCC1[CH-]CC1
Reaction energy: 1.18 ± 0.02 eV

Reactant: N#C[CH-]C1CCC1
Product: [CH2-]C[C@H]1C[C@@H]1C#N
Reaction energy: 1.24 ± 0.02 eV

Reactant: N#C[CH-]C1CCC1
Product: [CH2-]C[C@H]1C[C@H]1C#N
Reaction energy: 1.53 ± 0.02 eV

Reactant: N#C[CH-]C1CCC1
Product: C#C[NH-].C1=CCC1
Reaction energy: 2.30 ± 0.02 eV